Computed reactions and their energies (gas phase, no zero-point energy; reactants and products apart; closed-shell steps only; machine-learned potential)

Reactions of C/C=N/N(C)/C=N/C

| product | reaction energy (kJ/mol) |
|---|---|
| C/N=C\NC.CC#N | -52 ± 2 |
| C/N=C/NC.CC#N | -83 ± 2 |
| C=CNN(C)/C=N/C | 27 ± 2 |
| C=NC1N(C)N1CC | 91 ± 2 |

Reactions of CNCOC(=O)CC(C)N

| product | reaction energy (kJ/mol) |
|---|---|
| C=C(O)OCNC.C=CN | 183 ± 3 |
| CNCO/C(O)=C\C(C)N | 118 ± 3 |
| CC(N)C=C=O.CNCO | 163 ± 3 |

Reactions of O/C=C(\O)NC1CO1

| product | reaction energy (kJ/mol) |
|---|---|
| O/C=C(O)/N=C/CO | -60 ± 2 |
| O.OC=C=NC1CO1 | 135 ± 2 |

Reactions of NC1(O)C=CC=C1

| product | reaction energy (kJ/mol) |
|---|---|
| N.O=C1C=CC=C1 | 23 ± 2 |
| NC1=CC=CC1O | -12 ± 2 |
| NC1C=CC=C1O | -11 ± 2 |
| N=C1C=CC=C1.O | 26 ± 2 |
| N[C@]12CC=C[C@H]1O2 | 38 ± 2 |
| C=C/C=C\C(=N)O | -15 ± 2 |

Reactions of C=C(CPC)N(C)C

| product | reaction energy (kJ/mol) |
|---|---|
| C=C(C)N(C)C.C=P | 120 ± 2 |
| CN(C)C1(C)CP1C | 2 ± 2 |

Reactions of CC(C)=C(CO)CS

| product | reaction energy (kJ/mol) |
|---|---|
| C=C(C)C(=C)CO.S | 78 ± 2 |
| C=C(C)C(=C)CS.O | 39 ± 2 |
| C=C(C)/C(=C/O)CS.[H][H] | 120 ± 2 |

Reactions of CC1(S)CON1.[SiH3]P1CCC1

| product | reaction energy (kJ/mol) |
|---|---|
| CC(S)(CO)N=P1([SiH3])CCC1 | -264 ± 3 |
| CC1(S)CON1CCCP[SiH3] | -80 ± 3 |

Reactions of C/C=C\F.CCC12O[S+]1[C-]2C

| product | reaction energy (kJ/mol) |
|---|---|
| C/C=C1\OS[C@]1(C)[C@@H](F)CC | -103 ± 3 |
| C=C1SO[C@]1(CC)[C@H](C)CF | -88 ± 3 |
| C/C=C1\OS[C@]1(C)[C@H](F)CC | -78 ± 3 |

Reactions of C=CCC/C(O)=C/C

| product | reaction energy (kJ/mol) |
|---|---|
| CC1CCCCC1=O | -135 ± 1 |
| C/C=C1/CCC(C)O1 | -58 ± 1 |

Reactions of CC[C@H](CF)C[C@H](C)S

| product | reaction energy (kJ/mol) |
|---|---|
| C=C(CC)CC(C)S.F | 41 ± 3 |
| C=CCC(CC)CF.S | 93 ± 3 |
| CC[C@@H]1C[C@H]1[C@H](C)S.F | 66 ± 3 |
| C.CCC(CF)CC=S | 82 ± 3 |
| CC=S.CCC(C)CF | 87 ± 3 |

Reactions of CNC(=O)SC1CS1

| product | reaction energy (kJ/mol) |
|---|---|
| CNC(=S)OCC=S | 54 ± 2 |
| CNC(=O)SCC=S | -2 ± 2 |
| C/N=C(/O)SC1CS1 | 68 ± 2 |
| CN=C=O.SC1CS1 | 88 ± 2 |
| C1=CS1.CNC(O)=S | 238 ± 2 |

Reactions of CC(=O)CSN.CC1(C)CCP1

| product | reaction energy (kJ/mol) |
|---|---|
| CC1(C)CCP1C(C)(O)CSN | -45 ± 4 |
| CC(CSN)OP1CCC1(C)C | -99 ± 4 |